[R]CP(C)(C)=O (loss of methane): computed barriers for 5 substituents R (gas phase, electronic energies; products apart; closed-shell steps only; lowest routes found; machine-learned potential, ±0.5 kcal/mol)

R = fluoromethyl: CP(C)(=O)CCF → C.C/[P+]([O-])=C/CF

R,barrier / kcal/mol,reaction energy / kcal/mol
amino,98.7,+41.3
methyl,97.1,+41.6
tert-butyl,95.6,+41.5
trimethylsilyl,91.3,+38.8
fluoromethyl,95.0,+42.4